C=C/C=C\Br with 6 partners: lowest calculated barriers found (gas phase, no zero-point energy; relative to separate molecules; machine-learned potential, ±0.7 kcal/mol)

| partner | products | barrier (kcal/mol) | reaction energy (kcal/mol) |
|---|---|---|---|
| ozone | Br/C=C\C1COOO1 | 4 | -52 |
| cyclopentadiene | C=C[C@H]1[C@@H](Br)[C@H]2C=C[C@@H]1C2 | 22 | -25 |
| methanethiol | CSC/C=C\CBr | 36 | -22 |
| boron trifluoride | FCC(/C=C\Br)B(F)F | 42 | 23 |
| phenol | O[C@@]12C=C[C@@H](C=C1)[C@H](/C=C\Br)C2 | 35 | 7 |
| acetic acid | CC(=O)OCC/C=C\Br | 38 | -11 |